Easiest reactions found, calculated (gas phase, no zero-point energy; relative to the pair in contact; products in contact; machine-learned potential, ±0.5 kcal/mol)

**C#CCN=C=N.[Br-]**
  C=C=CBr.N#C[NH-]   reaction energy 26.8 kcal/mol, barrier 41.5 kcal/mol
  N=C=NCBr.[C-]#C   reaction energy 65.0 kcal/mol, barrier 70.8 kcal/mol  (substitution at carbon)

**N=C=NCCF.[Br-]**
  N#CNCCF.[Br-]   reaction energy -10.6 kcal/mol, barrier 28.4 kcal/mol  (hydrogen shift, carried by another molecule)
  N=C=NCCBr.[F-]   reaction energy 33.7 kcal/mol, barrier 38.5 kcal/mol  (substitution at carbon)
  FCCBr.N#C[NH-]   reaction energy 25.4 kcal/mol, barrier 41.0 kcal/mol  (substitution at carbon)
  C=CF.N=C=N.[Br-]   reaction energy 11.8 kcal/mol, barrier 68.5 kcal/mol

**C#CCCN=C=N.[Br-]**
  C#CCCNC#N.[Br-]   reaction energy -7.2 kcal/mol, barrier 32.0 kcal/mol  (hydrogen shift, carried by another molecule)
  C#CCCBr.N#C[NH-]   reaction energy 26.5 kcal/mol, barrier 41.8 kcal/mol  (substitution at carbon)

**N=C=NCO.[Br-]**
  N#CNCO.[Br-]   reaction energy -11.3 kcal/mol, barrier 31.0 kcal/mol  (hydrogen shift, carried by another molecule)
  C=NC#N.O.[Br-]   reaction energy 4.4 kcal/mol, barrier 36.1 kcal/mol  (loss of water)
  C=O.N=C=N.[Br-]   reaction energy 11.3 kcal/mol, barrier 44.0 kcal/mol  (loss of formaldehyde)

**CCCN=C=N.[Br-]**
  CCCNC#N.[Br-]   reaction energy -11.4 kcal/mol, barrier 30.2 kcal/mol  (hydrogen shift, carried by another molecule)
  CCCBr.N#C[NH-]   reaction energy 24.8 kcal/mol, barrier 73.1 kcal/mol  (substitution at carbon)

**N=C=NCBr.[Br-]**
  C=NC(=N)Br.[Br-]   reaction energy 9.7 kcal/mol, barrier 10.3 kcal/mol